Ring opening: 6 computed examples (gas phase, electronic energies)

(reaction energy, barrier; kcal/mol)
C#CC[C@H]1NC(=O)[C@@H]1c1ccc(Cl)cc1>>C#CC/C=[NH+]/C([O-])=C/c1ccc(Cl)cc1  34 ± 1  45 ± 1
O=CC1CC(=O)N1>>C=C([O-])/[NH+]=C\C=O  43 ± 1  45 ± 1
CC#CC1CNC1=O>>C=[NH+]/C([O-])=C\C#CC  27 ± 1  53 ± 2
COC(=O)[C@H]1C(=O)N[C@H]1C1CCC1>>CO/C([O-])=C/C(=O)/[NH+]=C/C1CCC1  11 ± 1  45 ± 1
CC1=C2C(=CC2S)CO1>>CC1=C=C(/C=C/S)CO1  13 ± 1  35 ± 1
F/C(OCS)=C1\C=CC1F>>F/C=C/C=C=C(F)OCS  9 ± 1  39 ± 1